Calculated start, saddle point and product (electronic energies, gas phase; ±1.3 kcal/mol)

CC1(O)CNC1(C)C → C=N.CC(C)=C(C)O (retro-[2+2] cycloaddition)

Reactant (Å):
C 1.1 0.4 -1.6
C 0.1 -0.4 -0.8
O -1.0 -0.7 -1.6
C 0.8 -1.5 -0.0
N 0.8 -0.6 1.1
C -0.3 0.2 0.6
C -0.0 1.7 0.8
C -1.6 -0.2 1.0
H 2.0 0.7 -1.0
H 0.6 1.4 -2.0
H 1.4 -0.1 -2.5
H -0.8 -0.8 -2.5
H 1.7 -1.8 -0.4
H 0.1 -2.4 0.1
H 0.6 -1.0 2.0
H -0.2 2.0 1.8
H -0.7 2.3 0.2
H 1.0 2.0 0.5
H -1.7 0.1 2.1
H -2.4 0.4 0.5
H -1.8 -1.2 0.9

Transition state (Å), 66.0 kcal/mol above it:
C 1.2 0.6 -1.4
C 0.2 -0.3 -0.7
O -0.9 -0.6 -1.6
C 0.8 -1.6 -0.2
N 1.8 -1.3 0.9
C -0.5 0.4 0.5
C -0.5 1.9 0.7
C -1.7 -0.3 1.1
H 2.0 0.9 -0.7
H 0.7 1.5 -1.8
H 1.6 0.0 -2.2
H -0.4 -1.0 -2.4
H 1.4 -2.0 -1.0
H 0.1 -2.3 0.2
H 1.2 -1.1 1.7
H -0.8 2.2 1.6
H -1.1 2.4 -0.1
H 0.6 2.3 0.5
H -1.8 -0.0 2.2
H -2.6 0.1 0.6
H -1.7 -1.4 1.0

Product (Å), at +13.1 kcal/mol:
C 0.5 1.2 -1.7
C -0.5 0.4 -1.0
O -1.2 -0.5 -1.8
C 1.4 -1.9 -0.0
N 2.6 -1.5 0.3
C -0.8 0.5 0.3
C -0.2 1.3 1.4
C -1.9 -0.4 0.9
H 1.0 2.0 -1.0
H 0.1 1.8 -2.5
H 1.3 0.6 -2.1
H -1.0 -0.3 -2.7
H 1.2 -1.9 -1.1
H 0.7 -2.2 0.7
H 2.7 -1.5 1.3
H -0.9 2.0 1.9
H 0.6 2.0 0.9
H 0.3 0.7 2.1
H -2.7 0.2 1.3
H -2.3 -1.1 0.2
H -1.5 -1.0 1.7

Bond lengths, start to saddle to product (Å; atoms in order): C2-C4 1.54, 1.55, 3.17; N5-C6 1.49, 2.90, 3.94


C1=C2CC2S1 → C#CCC=S

Reactant (Å):
C 0.5 -1.4 -0.1
C 0.1 -0.4 0.8
C -0.9 0.6 0.3
C 0.6 0.8 -0.0
S 1.4 -0.3 -1.1
H 0.2 -2.4 -0.3
H -1.3 1.4 0.9
H -1.6 0.3 -0.5
H 1.1 1.7 0.4

Transition state (Å), 10.0 kcal/mol above it:
C 0.4 -1.4 -0.3
C -0.5 -0.8 0.5
C -0.8 0.7 0.3
C 0.5 1.0 -0.2
S 1.3 -0.2 -1.3
H 0.6 -2.5 -0.4
H -1.1 1.2 1.2
H -1.6 0.7 -0.5
H 1.2 1.5 0.5

Product (Å), at -35.5 kcal/mol:
C -0.4 -2.1 0.2
C -0.4 -0.9 0.2
C -0.4 0.5 0.3
C 0.7 1.2 -0.5
S 1.9 0.6 -1.3
H -0.3 -3.2 0.1
H -0.4 0.9 1.3
H -1.4 0.9 -0.1
H 0.6 2.3 -0.4

Bond lengths, start to saddle to product (Å; atoms in order): C1-S5 1.74, 1.75, 3.82; C2-C4 1.49, 2.16, 2.51